Computed barriers and reaction energies (gas phase, no zero-point energy; relative to separate molecules; products apart, ions in contact; closed-shell steps only)

CO/C(=N/[CH3:2])C([SiH2]C)=[CH2:1]>>CO/C(N=[CH2:2])=C(\[SiH2]C)[CH3:1]
broken C2–H3; formed C1–H3
barrier 154 ± 3 kJ/mol; energy change 35 ± 3 kJ/mol

CO/C(C([SiH2]C)=[CH2:1])=[N:2]/C>>COC1=C([SiH2]C)[CH2:1][N:2]1C
formed C1–N2
barrier 246 ± 3 kJ/mol; energy change 72 ± 3 kJ/mol

C/N=[C:2](\C([SiH2]C)=[CH2:1])[O:3][CH3:4]>>CN=[C:2]=C([SiH2]C)[CH3:1].[O:3]=[CH2:4]
broken C2–O3, C4–H5; formed C1–H5
barrier 260 ± 3 kJ/mol; energy change 99 ± 3 kJ/mol

C=C([SiH2:1]C)/[C:2](=N\C)[O:3]C>>C=C([SiH:1](C)[O:3]C)/[CH:2]=N\C
broken Si1–H4, C2–O3; formed Si1–O3, C2–H4
barrier 340 ± 3 kJ/mol; energy change -99 ± 3 kJ/mol

C/N=C(/O[CH3:3])[C:2]([SiH2]C)=[CH2:1]>>C/N=C1/O[CH2:3][CH2:1][CH:2]1[SiH2]C
broken C3–H4; formed C1–C3, C2–H4
barrier 412 ± 3 kJ/mol; energy change -67 ± 3 kJ/mol

FC1=NC[C@H:1]2C[C@@H:2]2[CH2:3]1>>FC1=NC[CH2:1]C[CH:2]=[CH:3]1
broken C1–C2, C3–H4; formed C1–H4
barrier 188 ± 9 kJ/mol; energy change -146 ± 2 kJ/mol

CC/C(=C1\OC=C[CH2:3]1)[NH:1][SH:2]>>CCC(c1occ[cH:3]1)=[NH:1].[SH2:2]
broken N1–S2, C3–H4; formed S2–H4
barrier 136 ± 3 kJ/mol; energy change -67 ± 3 kJ/mol

CC/[C:1](N[SH:2])=C1\OC=C[CH2:3]1>>CC[CH:1](N[SH:2])c1occ[cH:3]1
broken S2–H4, C3–H5; formed C1–H4, S2–H5
barrier 221 ± 3 kJ/mol; energy change -61 ± 3 kJ/mol

CC/C([NH:1]S)=[C:2]1/CC=CO1>>CC/C(=[N:1]\S)[CH:2]1CC=CO1
broken N1–H3; formed C2–H3
barrier 253 ± 3 kJ/mol; energy change -26 ± 3 kJ/mol

CC/C(NS)=[C:1]1/[CH2:2]C=C[O:3]1>>CC/C(NS)=[CH:1]\[CH:2]=C/C=[O:3]
broken C1–O3, C2–H4; formed C1–H4
barrier 329 ± 3 kJ/mol; energy change -20 ± 3 kJ/mol

C[C@@H](F)[C@@H:2](N(C)C)[S:1]C>>CC(F)[CH:2]=[N+](C)C.C[S-:1]
broken S1–C2
barrier 212 ± 3 kJ/mol; energy change 183 ± 3 kJ/mol

CS[C@H](N(C)C)[C@@H:1]([CH3:2])[F:3]>>CSC(N(C)C)[CH:1]=[CH2:2].[FH:3]
broken C1–F3, C2–H4; formed F3–H4
barrier 256 ± 3 kJ/mol; energy change 68 ± 3 kJ/mol

CS[C@@H]([C@@H:1](C)F)[N:2](C)C>>CSC([C-:1](C)F)[NH+:2](C)C
broken C1–H3; formed N2–H3
barrier 286 ± 3 kJ/mol; energy change 274 ± 3 kJ/mol

CS[C@@H:1]([C@@H:2](C)F)[N:3](C)C>>CS/[CH:1]=[C:2](/C)F.C[NH:3]C
broken C1–N3, C2–H4; formed N3–H4
barrier 308 ± 3 kJ/mol; energy change 82 ± 3 kJ/mol

C[C:1](C(F)Br)=[O:2].OC=[C:4]=C=[NH:3]>>C[C@:1]([C@@H](F)Br)([OH:2])/[C:4](C#[N:3])=C\O
broken N3–H5; formed C1–C4, O2–H5
barrier 40 ± 3 kJ/mol; energy change -221 ± 3 kJ/mol

C[C:1](C(F)Br)=[O:2].OC=C=C=[NH:3]>>C[C@:1]([C@@H](F)Br)([OH:2])[N:3]=C=C=CO
broken N3–H4; formed C1–N3, O2–H4
barrier 184 ± 3 kJ/mol; energy change -57 ± 3 kJ/mol

FC(Br)C([CH3:1])=[O:2].N=C=[C:3]=[CH:4]O>>N=C=[C:3]([O:2]C(C(F)Br)=[CH2:1])[CH2:4]O
broken C1–H5; formed O2–C3, H5–C4
barrier 228 ± 3 kJ/mol; energy change -9 ± 3 kJ/mol

CNC(CN)[CH2:1][CH2:2][OH:3]>>CNC(CN)[CH:1]=[CH2:2].[OH2:3]
broken C1–H4, C2–O3; formed O3–H4
barrier 301 ± 2 kJ/mol; energy change 48 ± 2 kJ/mol

CN[CH:1](CCO)[CH2:2][NH2:3]>>CN[C:1](CCO)=[CH2:2].[NH3:3]
broken C1–H4, C2–N3; formed N3–H4
barrier 319 ± 2 kJ/mol; energy change 22 ± 2 kJ/mol

CNC(CN)[CH2:1][CH2:2][OH:3]>>CNC(CN)[CH3:1].[CH2:2]=[O:3]
broken C1–C2, O3–H4; formed C1–H4
barrier 393 ± 2 kJ/mol; energy change 70 ± 2 kJ/mol

CN[CH:1](CCO)[CH2:2][NH2:3]>>CN[CH2:1]CCO.[CH2:2]=[NH:3]
broken C1–C2, N3–H4; formed C1–H4
barrier 426 ± 2 kJ/mol; energy change 101 ± 2 kJ/mol

C=C[C@@]1(C)N[C@@H](C)[NH:1][C@@H:2]1[OH:3]>>C=C[C@@](C)(N[C@@H](C)[NH2:1])[CH:2]=[O:3]
broken N1–C2, O3–H4; formed N1–H4
barrier 176 ± 3 kJ/mol; energy change 42 ± 3 kJ/mol

C=C[C@@]1(C)N[C@@H](C)[NH:1][C@@H:2]1[OH:3]>>C=C[C@@]1(C)N[C@@H](C)[N:1]=[CH:2]1.[OH2:3]
broken N1–H4, C2–O3; formed O3–H4
barrier 221 ± 3 kJ/mol; energy change 40 ± 3 kJ/mol

C[C@H]1N[C@@:2](C)(C=[CH2:1])[C@H:4](O)[NH:3]1>>CC(N/[C:2](C)=C\[CH3:1])/[N:3]=[CH:4]\O
broken C2–C4, N3–H5; formed C1–H5
barrier 246 ± 3 kJ/mol; energy change 0 ± 3 kJ/mol

C=C[C@]1(C)[C@@H](O)[NH:3][C@H:2](C)[NH:1]1>>C=C[C@](C)([C@@H](O)[NH2:3])/[N:1]=[CH:2]\C
broken N1–H4, C2–N3; formed N3–H4
barrier 289 ± 3 kJ/mol; energy change 42 ± 3 kJ/mol

C=C[C@@]1(C)[C@H](O)N[C@@H:2]([CH3:3])[NH:1]1>>C=C[C@@](C)([C@H](O)N[CH:2]=[CH2:3])[NH2:1]
broken N1–C2, C3–H4; formed N1–H4
barrier 289 ± 3 kJ/mol; energy change 47 ± 3 kJ/mol

C[C@H]1N[C@@](C)([CH:2]=[CH2:1])[C@H](O)[NH:3]1>>C[C@H]1N[C@]2(C)[C@H](O)[N:3]1[C@@H:2]2[CH3:1]
broken N3–H4; formed C1–H4, C2–N3
barrier 383 ± 3 kJ/mol; energy change 75 ± 3 kJ/mol

CP(C)/[CH:1]=[NH+]/[BH-:2](C)C>>CP(C)[CH2:1]N[B:2](C)C
broken B2–H3; formed C1–H3
barrier 105 ± 2 kJ/mol; energy change -151 ± 2 kJ/mol

BC(C)C[BH2-:1][NH+:2](C)[CH2:3][PH2:4]>>BC(C)C[BH:1][NH:2]C.[CH2:3]=[PH:4].[H:5][H:6]
broken B1–H5, N2–C3, P4–H6; formed H5–H6
barrier 240 ± 3 kJ/mol; energy change 96 ± 3 kJ/mol

CC#C[C:1](N)([OH:2])[SH:3]>>CC#C[C:1](N)=[O:2].[SH2:3]
broken C1–S3, O2–H4; formed S3–H4
barrier 107 ± 2 kJ/mol; energy change -32 ± 2 kJ/mol

CC#C[C:1](N)([OH:2])[SH:3]>>CC#C[C:1](N)=[S:3].[OH2:2]
broken C1–O2, S3–H4; formed O2–H4
barrier 146 ± 2 kJ/mol; energy change -22 ± 2 kJ/mol

CC#C[C:1](O)([NH2:2])[SH:3]>>CC#C[C:1](O)=[NH:2].[SH2:3]
broken C1–S3, N2–H4; formed S3–H4
barrier 155 ± 2 kJ/mol; energy change 13 ± 2 kJ/mol

CC#C[C:1](S)([NH2:2])[OH:3]>>CC#C[C:1](S)=[O:3].[NH3:2]
broken C1–N2, O3–H4; formed N2–H4
barrier 160 ± 2 kJ/mol; energy change -1 ± 2 kJ/mol

CC#C[C:1](S)([NH2:2])[OH:3]>>CC#C[C:1](S)=[NH:2].[OH2:3]
broken C1–O3, N2–H4; formed O3–H4
barrier 222 ± 2 kJ/mol; energy change 22 ± 2 kJ/mol

C[C:1]#C[C:2](N)(S)[OH:3]>>C[C:1](=C=[C:2](N)S)[OH:3]
broken C2–O3; formed C1–O3
barrier 249 ± 2 kJ/mol; energy change -16 ± 2 kJ/mol

C=C1C(C)C(N)=C(C)[O:2][O:1]1>>C=C(C(C)C(=[NH2+])C(C)=[O:2])[O-:1]
broken O1–O2
barrier 2 ± 3 kJ/mol; energy change -108 ± 9 kJ/mol